Computed reactions, easiest found (gas phase, no zero-point energy; reactants and products apart; closed-shell steps only; machine-learned potential)

reaction, reaction energy, barrier (kcal/mol)
C#CCN=C.FN1CC1=S>>C=NC=C=CSC1CN1F,-33.7 ± 0.7,22.1 ± 0.7
C#CCN=C.FN1CC1=S>>C=NCC1=CN(F)CC1=S,-84.2 ± 0.7,25.3 ± 0.7
CNC1(N)C=CC=N1>>CNC1C=CN=C1N,-6.8 ± 0.6,31.2 ± 0.6
CNC1(N)C=CC=N1>>CNC1=NC=CC1N,-8.3 ± 0.6,40.5 ± 0.6
CNC1(N)C=CC=N1>>C=N.NC1=NC=CC1,9.1 ± 0.6,51.7 ± 0.6
CNC1(N)C=CC=N1>>CNC(=N)/C=C\C=N,0.7 ± 0.6,55.5 ± 0.6
CNC(ON)[SiH2]F>>C/N=C/O[SiH2]F.N,-67.0 ± 0.5,37.9 ± 0.5
CNC(ON)[SiH2]F>>C[NH2+]C(ON)[SiH-]F,40.4 ± 0.5,57.2 ± 0.5
C[C@@](N)(F)[C@H](N)O>>CC(=N)C(N)O.F,13.7 ± 0.5,40.8 ± 0.5
C[C@@](N)(F)[C@H](N)O>>CC(N)(F)C=N.O,15.3 ± 0.5,57.9 ± 0.5
NPCCCO>>C=CCO.NP,29.1 ± 0.4,60.9 ± 0.4
NPCCCO>>N.OCCC=P,27.2 ± 0.4,61.5 ± 0.4
NPCCCO>>NP1CCCO1.[H][H],-3.4 ± 0.4,64.2 ± 0.4
NPCCCO>>C=CCPN.O,9.4 ± 0.4,70.8 ± 0.4
NPCCCO>>CCCOPN,-15.1 ± 0.4,74.1 ± 0.4
NPCCCO>>CCCO.N=P,31.6 ± 0.4,89.2 ± 0.4
NPCCCO>>NPCCC=O.[H][H],23.9 ± 0.4,91.7 ± 0.5
NPCCCO>>C=O.CCPN,18.0 ± 0.4,92.1 ± 0.4
C1CC2=C1C2.C=C=C1CSC1>>C=C(C1=CSC1)[C@@]12CC[C@@H]1C2,-105.6 ± 0.8,2.2 ± 0.8
CN/N=C(\Cl)OC(=O)Br>>CNN(C(=O)Cl)C(=O)Br,-12.9 ± 0.6,32.5 ± 0.6
CN/N=C(\Cl)OC(=O)Br>>C=N.N=C(Cl)OC(=O)Br,1.8 ± 0.6,75.0 ± 0.7
CCON/C=N/C>>CC=O.CNC=N,-32.0 ± 0.5,39.3 ± 0.5
CCON/C=N/C>>CCO/N=C/NC,-7.3 ± 0.5,43.5 ± 0.5
CCON/C=N/C>>C/N=C/NO.C=C,18.0 ± 0.5,65.0 ± 0.5
CCON/C=N/C>>CCO.CN=C=N,-22.6 ± 0.5,75.2 ± 0.5
C=C=NSC.COCC1C=C1>>C#CN(SC)[C@@H]1C[C@@H]1COC,-29.1 ± 0.8,33.6 ± 0.8
C[C@]1(F)O[C@@H](Br)O1>>CC(=O)F.O=CBr,-12.2 ± 0.5,36.6 ± 0.5
C[C@]1(F)O[C@@H](Br)O1>>C=C1OC(Br)O1.F,27.4 ± 0.5,63.3 ± 0.5
NC/C(NP)=C1/CN1>>C=C([NH-])/C(CN)=[NH+]/P,14.5 ± 2.1,36.7 ± 0.6
NC/C(NP)=C1/CN1>>CC1=C(NP)C[NH2+][N-]1,14.5 ± 0.6,62.1 ± 0.6
NC/C(NP)=C1/CN1>>CN=C=C(CN)NP,-9.4 ± 0.6,62.8 ± 0.6
NC/C(NP)=C1/CN1>>NC[C@@]1(NP)[C@@H]2CN21,5.3 ± 0.6,68.8 ± 0.6
C=CC[SiH](C)C=C>>C=CCC/C=[SiH]/C,27.6 ± 0.5,35.6 ± 0.5
C=CC[SiH](C)C=C>>C=C[Si@@]1(C)C[C@H]1C,9.7 ± 0.5,56.8 ± 0.5
C=CC[SiH](C)C=C>>C[C@@H]1CC=C[Si@H]1C,-17.0 ± 0.5,68.8 ± 0.5
C=CC[SiH](C)C=C>>C[Si]1=CCCCC1,1.6 ± 0.5,68.9 ± 0.5